Substituent effects on [R]CC(=O)C=C with phosphaethene ([4+2] cycloaddition), calculated (gas phase, electronic energies; relative to separate molecules; lowest routes found; ±0.6 kcal/mol)

R = 2-hydroxyethyl: C=CC(=O)CCCO.C=P → OCCCC1=CCCPO1

barrier relative to R = H, reaction energy (kcal/mol)
bromo: -2.1, -47.1
chloro: -1.5, -47.0
trifluoromethyl: -1.4, -47.4
aminomethyl: -0.3, -43.6
H: 0.0, -44.8
cyclopropyl: 0.0, -45.5
2-hydroxyethyl: 0.1, -44.8
fluoro: 0.8, -45.8
formyl: 1.1, -45.2
(R = H: 12.1 kcal/mol)